Easiest reactions found, calculated (gas phase, electronic energies; products apart)

reaction, reaction energy, barrier (eV)
C=NOC(C)SC#N>>C=NOC(C)N=C=S,-0.26 ± 0.02,1.66 ± 0.02
C=NOC(C)SC#N>>C=CON=C.N=C=S,+0.81 ± 0.02,1.68 ± 0.03
C=NOC(C)SC#N>>C=NSC#N.CC=O,-0.18 ± 0.02,2.40 ± 0.09
C=NOC(C)SC#N>>C#N.CC(O)SC#N,-1.09 ± 0.02,2.44 ± 0.02
C=NOC(C)SC#N>>C=CSC#N.CN=O,+1.46 ± 0.02,2.80 ± 0.02
C=C=CSCC(=O)Cl>>C=C/C=[S+]\C=C(/[O-])Cl,+0.18 ± 0.03,1.57 ± 0.02
C=C=CSCC(=O)Cl>>C=C(Cl)OC(=C)C=S,+0.52 ± 0.02,1.71 ± 0.02
C=C=CSCC(=O)Cl>>C#CC.O=C(Cl)C=S,+1.17 ± 0.02,1.73 ± 0.02
C=C=CSCC(=O)Cl>>C=C=CSC=C=O.Cl,+1.16 ± 0.02,2.10 ± 0.02
C=C=CSCC(=O)Cl>>C=C(Cl)C=S.C=C=O,+0.70 ± 0.02,2.74 ± 0.02